Calculated start, saddle point and product (gas phase, electronic energies; ±0.03 eV)

CO[Si@@]1(C)C[C@@H]1N → CO[Si](C)(C)C=N

Start (Å)
C -0.08 -0.36 -2.81
O -0.80 0.06 -1.67
Si -0.21 -0.08 -0.15
C -0.09 -1.84 0.43
C 0.97 1.16 0.50
C -0.54 1.28 1.01
N -0.86 1.14 2.41
H 0.91 0.12 -2.85
H 0.05 -1.44 -2.83
H -0.64 -0.06 -3.69
H -1.07 -2.32 0.42
H 0.31 -1.88 1.45
H 0.58 -2.42 -0.21
H 1.34 2.00 -0.07
H 1.66 0.84 1.27
H -1.02 2.15 0.57
H -0.32 1.79 2.97
H -0.66 0.22 2.76

Saddle point (Å), 1.40 eV above the start
C -0.07 0.11 -2.65
O -0.75 0.34 -1.44
Si -0.09 -0.07 0.02
C -0.37 -1.91 0.17
C 1.54 0.53 0.49
C -1.02 1.01 1.23
N -0.53 1.12 2.45
H 0.89 0.64 -2.67
H 0.12 -0.96 -2.81
H -0.68 0.47 -3.47
H -1.40 -2.17 -0.06
H -0.13 -2.27 1.17
H 0.28 -2.44 -0.53
H 2.43 0.32 -0.10
H 1.62 1.47 1.02
H -1.89 1.62 1.02
H -0.78 1.90 3.05
H 0.35 0.65 2.64

Product (Å), -1.14 eV from the start
C 0.07 0.49 -2.48
O -0.54 0.80 -1.25
Si -0.13 0.06 0.16
C -0.41 -1.78 0.05
C 1.61 0.42 0.67
C -1.33 0.81 1.41
N -0.95 0.91 2.63
H 1.14 0.71 -2.46
H -0.07 -0.56 -2.74
H -0.38 1.10 -3.25
H -1.44 -2.01 -0.24
H -0.22 -2.24 1.02
H 0.26 -2.24 -0.68
H 1.77 0.07 1.69
H 2.33 -0.08 0.02
H -2.33 1.13 1.09
H -1.69 1.30 3.21
H 1.81 1.49 0.64

Changing bonds at start, saddle and product (Å; atoms numbered as listed): C5–C6 1.60, 2.71, 3.06; N7–H18 1.01, 1.02, 3.46; C5–H18 2.94, 2.46, 1.09


NCC1(O)CCC2=C1C(=O)N2 → N=C1CCC(O)(CN)C1=C=O (ring opening)

Start (Å)
N 1.47 -1.76 1.42
C 0.06 -1.40 1.30
C -0.00 0.01 0.72
O 0.77 0.88 1.53
C -1.45 0.58 0.64
C -1.58 1.44 -0.66
C -0.43 0.91 -1.42
C 0.38 0.10 -0.73
C 1.31 0.13 -1.91
O 2.32 -0.36 -2.30
N 0.42 1.12 -2.57
H 1.60 -2.58 2.00
H 1.87 -1.97 0.51
H -0.52 -2.08 0.68
H -0.37 -1.38 2.30
H 1.55 0.36 1.77
H -2.15 -0.25 0.58
H -1.66 1.15 1.54
H -1.44 2.51 -0.46
H -2.54 1.32 -1.14
H 0.06 0.86 -3.49

Saddle point (Å), 0.37 eV above the start
N 1.55 -1.71 1.42
C 0.13 -1.38 1.28
C 0.03 0.03 0.72
O 0.72 0.92 1.59
C -1.44 0.54 0.60
C -1.56 1.43 -0.67
C -0.36 0.99 -1.45
C 0.44 0.16 -0.71
C 1.33 -0.12 -1.77
O 2.19 -0.75 -2.25
N 0.27 1.19 -2.61
H 1.68 -2.49 2.04
H 1.95 -1.96 0.53
H -0.43 -2.07 0.64
H -0.33 -1.39 2.27
H 1.54 0.45 1.82
H -2.10 -0.33 0.49
H -1.71 1.07 1.51
H -1.47 2.49 -0.44
H -2.50 1.28 -1.20
H -0.26 1.23 -3.47

Product (Å), -1.00 eV from the start
N 1.58 -1.66 1.46
C 0.16 -1.39 1.22
C 0.01 -0.00 0.60
O 0.64 0.94 1.44
C -1.45 0.43 0.45
C -1.45 1.47 -0.67
C -0.38 0.98 -1.63
C 0.50 0.10 -0.84
C 1.58 -0.46 -1.34
O 2.52 -0.97 -1.78
N -0.21 1.23 -2.87
H 1.71 -2.24 2.28
H 2.00 -2.15 0.68
H -0.32 -2.13 0.58
H -0.36 -1.38 2.18
H 1.50 0.55 1.67
H -2.05 -0.43 0.16
H -1.82 0.81 1.40
H -1.15 2.44 -0.29
H -2.41 1.58 -1.17
H -0.94 1.85 -3.20

Changing bonds at start, saddle and product (Å; atoms numbered as listed): C9–N11 1.49, 1.88, 2.89


CCC=C=C(SC)N1CC1 → CC/C=C1\CCN=C1SC ([1,3] shift of a group)

Start (Å)
C 2.95 0.26 2.39
C 1.46 -0.05 2.28
C 0.75 1.00 1.47
C 0.14 0.78 0.34
C -0.47 0.63 -0.82
S 0.41 0.98 -2.31
C -0.31 -0.23 -3.43
N -1.86 0.34 -0.96
C -2.52 -0.23 0.20
C -2.20 -1.09 -0.96
H 3.42 0.27 1.41
H 3.46 -0.47 3.01
H 3.11 1.25 2.84
H 1.03 -0.08 3.28
H 1.31 -1.02 1.82
H 0.77 2.02 1.86
H 0.15 -0.05 -4.40
H -1.39 -0.07 -3.52
H -0.10 -1.25 -3.11
H -3.53 0.11 0.36
H -1.92 -0.36 1.10
H -1.38 -1.78 -0.84
H -2.98 -1.38 -1.65

Saddle point (Å), 1.88 eV above the start
C 2.76 0.41 2.54
C 1.28 0.08 2.37
C 0.67 0.83 1.22
C 0.11 0.26 0.18
C -0.51 0.37 -1.03
S 0.38 1.17 -2.33
C -0.21 0.29 -3.79
N -1.75 -0.06 -1.33
C -2.23 -0.81 0.66
C -2.18 -1.31 -0.71
H 3.31 0.15 1.64
H 3.19 -0.13 3.38
H 2.90 1.48 2.71
H 0.75 0.33 3.29
H 1.15 -0.99 2.20
H 0.69 1.92 1.29
H 0.30 0.74 -4.64
H -1.29 0.41 -3.90
H 0.05 -0.76 -3.73
H -2.93 -0.01 0.89
H -1.52 -1.10 1.41
H -1.46 -2.11 -0.85
H -3.15 -1.58 -1.13

Product (Å), -2.55 eV from the start
C 2.13 0.56 2.80
C 0.65 0.60 2.44
C 0.44 0.77 0.97
C -0.22 -0.10 0.19
C -0.43 0.04 -1.26
S 0.28 1.37 -2.14
C -0.37 1.01 -3.78
N -1.16 -0.86 -1.80
C -0.90 -1.39 0.56
C -1.59 -1.80 -0.76
H 2.63 -0.29 2.33
H 2.27 0.47 3.88
H 2.64 1.47 2.47
H 0.18 1.43 2.97
H 0.16 -0.31 2.79
H 0.86 1.66 0.52
H 0.01 1.80 -4.43
H -1.45 1.03 -3.77
H -0.02 0.04 -4.12
H -1.61 -1.26 1.38
H -0.17 -2.14 0.87
H -1.34 -2.81 -1.07
H -2.68 -1.74 -0.68

Bond lengths, start to saddle to product (Å; atoms in order): N8–C9 1.46, 2.19, 2.44; C4–C9 2.85, 2.62, 1.51